[1,3] hydrogen shift, calculated (gas phase, electronic energies; closed-shell steps only)

(barrier, reaction energy; kcal/mol)
- CCNC(O)COC(=O)O → CC[NH2+]C(O)[CH-]OC(=O)O: 68 ± 1, 53 ± 1
- C=C1CC(OC)=CON1 → COC1=CON=C(C)C1: 55 ± 1, -16 ± 1
- C=C=C(NC=O)C(C)N → C=C=C(/N=C/O)C(C)N: 47 ± 1, 11 ± 1
- CC(=S)C(=C=O)CN → CC(=S)/C(C=O)=C\N: 47 ± 1, -12 ± 1
- CC1(CC=O)CCO1 → CC1(/C=C\O)CCO1: 71 ± 1, 4 ± 1
- CCC(Br)CCC(C)=O → CCC(Br)C/C=C(/C)O: 74 ± 1, 11 ± 1
- C/C(O)=C(\N=O)C(=O)O → C=C(O)C(N=O)C(=O)O: 83 ± 1, 17 ± 1
- CCC(=O)CN=S → CC/C(O)=C\N=S: 55 ± 2, -3 ± 2